Isomers by computed energy, kcal/mol (gas phase, no zero-point energy; best shapes found; machine-learned potential, ±0.7 kcal/mol)

CCC(=C=S)C=C=C(N)NC  0.0
C#CC(N)(NC)SC#CCC  21.2
C=C1N(C)C1(N)SC#CCC  26.0

N/C=C1/CC(F)=C(Cl)C(=O)O1  0.0
N/C=C1\OC(=O)[C@]2(Cl)[C@H](F)[C@H]12  12.8
N[C@@H]1[C@@H]2OC(=O)C(Cl)=C(F)[C@H]12  14.6
N=C[C@@]12C[C@]1(F)[C@H](Cl)C(=O)O2  14.9
N/C=C1/C=C(F)C(Cl)=C(O)O1  14.9
N=CC(=O)C/C(F)=C(/Cl)C=O  19.7
N[C@@H]1C(=O)C[C@]1(F)C(Cl)=C=O  26.1
N=C[C@@]12CC(F)=C(Cl)[C@]1(O)O2  28.5

CC/C(=C/S)C(N)=O  0.0
CC/C(C=S)=C(\N)O  2.7
CC/C(=C/S)C(=N)O  13.2
CCC(C=S)C(=N)O  15.1

C=C(C)S/N=C(/C)O  0.0
C=C(C)S/N=C(\C)O  0.3
CC(=O)N1SC1(C)C  0.4
C=C(O)NSC(=C)C  14.1
C=C(O)N1SC1(C)C  19.7

CC(C)(C=O)C(CO)ON  0.0
CC1(C)COOCC1ON  51.4
C=C(ON)C(C)(C)COO  62.7

C=C1S[C@]1(C)[C@H]1CC1=C=S  0.0
C[C@@]1([C@H]2CC2=C=S)CC1=S  10.5
CC1=C(SC(=S)C2=CC2)C1  36.2

CCC1(F)C=CCC1  0.0
C=C1CCCC1(C)F  0.5
F[C@@]12CCC[C@@H]1CC2  4.1
FC1CCCC12CC2  10.6

O=C=N[SiH2]C1CCSC1=C=O  0.0
N#COC(=O)[C@@]12[SiH2][C@@H]1CCS2  48.9
N#CO/C(O)=C1\[SiH2]C1CC=S  96.2

C/C=C1/N[C@@H](C)[C@@H]1C  0.0
CC#C[C@@H](C)[C@H](C)N  5.6
CC1=C[C@]1(C)[C@H](C)N  25.3

[C-]#[N+]C1CC(C)(C)C1  0.0
CC1(C)C[C@@H]2N=C[C@@H]21  10.9
C=C(C)CC1C=CN1  15.2